Calculated reactions (gas phase, no zero-point energy; ±0.03 eV)

Cc1c[n:1]([O:2][NH2:3])[n:4]c1C>>Cc1c[n:1][nH:4]c1C.[O:2]=[NH:3]
broken N1-O2, N3-H5; formed N4-H5
barrier 1.22 eV

Cc1n[n:2]([O:3][NH2:4])c[c:1]1C>>CC1=N[N:2]=C[CH:1]1C.[O:3]=[NH:4]
broken N2-O3, N4-H5; formed C1-H5
barrier 1.53 eV